Calculated barriers for different R in [R]C=C with formic acid (addition) (gas phase, electronic energies; relative to separate molecules; lowest routes found; machine-learned potential)

R = tert-butyl: C=CC(C)(C)C.O=CO → CC(OC=O)C(C)(C)C

| R | barrier (kJ/mol) | reaction energy (kJ/mol) |
|---|---|---|
| phenoxy | 101 ± 2 | -89 ± 2 |
| amino | 64 ± 2 | -81 ± 2 |
| methylthio | 120 ± 2 | -64 ± 2 |
| tert-butyl | 134 ± 2 | -77 ± 2 |
| chloromethyl | 141 ± 2 | -78 ± 2 |
| methyl | 134 ± 1 | -80 ± 1 |
| formyl | 166 ± 1 | -57 ± 1 |